Computed barriers for different R in [R]CC(O)(O)Cl (loss of water) (electronic energies, gas phase; products apart; lowest routes found; ±0.02 eV)

R = acetoxy: CC(=O)OCC(O)(O)Cl → CC(=O)OCC(=O)Cl.O

barrier, reaction energy (eV)
R = cyanomethyl, 1.88, 0.16
R = dimethylphosphino, 1.95, 0.14
R = fluoromethyl, 2.01, 0.27
R = ethynyl, 2.01, 0.28
R = acetoxy, 2.08, 0.28
R = methylsulfonyl, 2.28, 0.42